Isomers, calculated energies in kcal/mol (gas phase, no zero-point energy; best shapes found; ±0.6 kcal/mol)

isomer,energy
C=C(C#N)C/N=C\N,0.0
N=C=C1CN=CNC1,14.5
N#CC12CNCN1C2,15.4
N=CC12CN=CN1C2,20.7
CC(=C=N)/C=N\C=N,24.9
C=N/C=N\CC=C=N,37.9

---

isomer,energy
C/C(CO)=N/C(O)=N/Cl,0.0
C/C(CCl)=N/C(O)=N/O,9.1
C/C(CCl)=N\C(O)=N/O,13.3
C=C(C)NC(=O)N(O)Cl,26.2
C=C(C)/N=C(/O)N(O)Cl,46.6
CC1=NC(O)(N(O)Cl)C1,47.3